Isomers by computed energy, kcal/mol (gas phase, electronic energies; best shapes found; machine-learned potential, ±0.6 kcal/mol)

C/C(CN)=C(\C)C(C)(O)C=S  0.0
C[C@H]([C@@](C)(O)C=S)[C@@]1(C)CN1  4.4
C[C@H](CN)[C@]1(C)O[C@@]1(C)C=S  5.5

CC(C)(Cl)C1=CNCN1  0.0
C=NCC(=N)C(C)(C)Cl  7.7
C=NC(C=N)C(C)(C)Cl  8.6
C=[NH+][CH-]C(=N)C(C)(C)Cl  21.8
CC(C)(Cl)C1=C[NH2+]C[N-]1  31.2
CC(C)(Cl)C1=[NH+][CH-]NC1  31.6